Calculated reaction energies (electronic energies, gas phase; reactants and products apart; closed-shell steps only; ±3 kJ/mol)

C[C@@H]1C(C)(C)[NH:2]C[C@H:1]1N(C)O → CC1C(C)(C)[NH2+:2]C[C-:1]1N(C)O (hydrogen shift): broken C1–H3; formed N2–H3; ΔE 300 kJ/mol

C[C@H]1[C@H](N(C)O)[CH2:1][NH:2][C:3]1(C)C → C[C@@H]([C@H](N(C)O)[CH:1]=[NH:2])[CH:3](C)C (rearrangement): broken C1–H4, N2–C3; formed C3–H4; ΔE 57 kJ/mol

CCCC(N)[C:1](C)([OH:2])[OH:3] → CCCC(N)[C:1](C)=[O:2].[OH2:3] (loss of water): broken C1–O3, O2–H4; formed O3–H4; ΔE 40 kJ/mol

CCCC(N)[C:1](O)([CH3:2])[OH:3] → CCCC(N)[C:1](O)=[CH2:2].[OH2:3] (loss of water): broken C1–O3, C2–H4; formed O3–H4; ΔE 80 kJ/mol

CCC[CH:1]([NH2:2])[C:3](O)([CH3:4])[OH:5] → CCC[CH:1]([C:3](O)=[O:5])[CH3:4].[NH3:2] (loss of ammonia): broken C1–N2, C3–C4, O5–H6; formed C1–C4, N2–H6; ΔE -29 kJ/mol

CC[CH2:1]C(C(C)(O)O)[NH2:2] → CC[CH-:1]C(C(C)(O)O)[NH3+:2] ([1,3] hydrogen shift): broken C1–H3; formed N2–H3; ΔE 322 kJ/mol

CCC[CH:1](N)[C:2](C)(O)[OH:3] → CCC[CH2:1]N.C[C:2](O)=[O:3] (loss of acetic acid): broken C1–C2, O3–H4; formed C1–H4; ΔE 11 kJ/mol

C[B:3](C#N)[CH3:4].C[C:1]#[C:2]CBO → C[C:1](=[C:2](CBO)[B:3](C)C#N)[CH3:4] (two become one): broken B3–C4; formed C1–C4, C2–B3; ΔE -129 kJ/mol

CC[C@@H](CF)[C@H](O)[C@H:1]([CH3:2])[SH:3] → CC[C@@H](CF)[C@H](O)[CH:1]=[CH2:2].[SH2:3] (loss of hydrogen sulfide): broken C1–S3, C2–H4; formed S3–H4; ΔE 102 kJ/mol

CC[C@@H:1](CF)[C@@H:2]([C@H](C)S)[OH:3] → CC/[C:1](CF)=[CH:2]\C(C)S.[OH2:3] (loss of water): broken C1–H4, C2–O3; formed O3–H4; ΔE 58 kJ/mol

CC[C@@H](CF)[C@H:1]([OH:2])[C@H:3](C)S → CCC(CF)/[CH:1]=[C:3](\C)S.[OH2:2] (loss of water): broken C1–O2, C3–H4; formed O2–H4; ΔE 50 kJ/mol

CC[C@@H](CF)[C@H:1](O)[C@H:2](C)[SH:3] → CCC(CF)/[C:1](O)=[CH:2]\C.[SH2:3] (loss of hydrogen sulfide): broken C1–H4, C2–S3; formed S3–H4; ΔE 72 kJ/mol

CC[C@@H](CF)[C@H:1]([OH:2])[C@H:3](C)S → CCC(CF)[CH:1]=[O:2].C[CH2:3]S (fragmentation): broken C1–C3, O2–H4; formed C3–H4; ΔE 68 kJ/mol

CC[C@@H:1](CF)[C@@H:2]([C@H](C)S)[OH:3] → CC(S)[CH:2]=[O:3].CC[CH2:1]CF (fragmentation): broken C1–C2, O3–H4; formed C1–H4; ΔE 60 kJ/mol